Lowest calculated barriers found (gas phase, no zero-point energy; reactants and products apart; closed-shell steps only; machine-learned potential)

Start: COC(=N)Cl
1. COC#N.Cl; activation energy 44.9 ± 0.4 kcal/mol   reaction energy 20.4 ± 0.3 kcal/mol
2. CNC(=O)Cl; activation energy 57.7 ± 0.4 kcal/mol   reaction energy -21.4 ± 0.3 kcal/mol
3. CO.N#CCl; activation energy 70.8 ± 0.3 kcal/mol   reaction energy 24.3 ± 0.4 kcal/mol
4. C=O.N[C]Cl; activation energy 93.2 ± 0.3 kcal/mol   reaction energy 51.2 ± 0.4 kcal/mol
Start: C/C(NN)=C(\Br)C=N
1. CC(=N\N)/C(Br)=C\N; activation energy 32.1 ± 0.6 kcal/mol   reaction energy -7.4 ± 0.6 kcal/mol
2. CC1(C(Br)C=N)NN1; activation energy 74.6 ± 0.6 kcal/mol   reaction energy 11.3 ± 0.6 kcal/mol
Start: C=C1SC12CO2.Cc1noc(C)c1C
1. C=C1ON=C(C)[C@]1(C)[C@@]1(C)S[C@]12CO2; activation energy 39.1 ± 1.0 kcal/mol   reaction energy -16.2 ± 1.0 kcal/mol
2. C=C1ON=C(C)[C@]1(C)C[C@@H]1S[C@]12CO2; activation energy 41.2 ± 1.0 kcal/mol   reaction energy -11.3 ± 1.0 kcal/mol
Start: C=C(CCO)C(C)S
1. C=C(C)C(C)S.C=O; activation energy 44.9 ± 0.6 kcal/mol   reaction energy 18.6 ± 0.6 kcal/mol
2. C[C@H]1S[C@]1(C)CCO; activation energy 53.0 ± 0.6 kcal/mol   reaction energy -5.5 ± 0.6 kcal/mol
3. C=CCCO.CC=S; activation energy 60.8 ± 2.1 kcal/mol   reaction energy 24.4 ± 0.6 kcal/mol
4. C/C=C(\CS)CCO; activation energy 63.6 ± 2.1 kcal/mol   reaction energy 0.0 ± 0.6 kcal/mol
5. C[C@H](S)[C@@]1(C)CCO1; activation energy 64.1 ± 0.6 kcal/mol   reaction energy 4.5 ± 0.6 kcal/mol
6. C=CC(=C)C(C)S.O; activation energy 70.4 ± 0.6 kcal/mol   reaction energy 10.6 ± 0.6 kcal/mol
7. C[C@H]1C[C@@]1(S)CCO; activation energy 72.5 ± 2.1 kcal/mol   reaction energy 6.9 ± 0.6 kcal/mol
8. C[C@H](S)[C@@H]1CCOC1; activation energy 78.8 ± 0.6 kcal/mol   reaction energy -6.5 ± 0.6 kcal/mol
Start: C=CC(O)CO.FC1=CC(F)O1
1. OC/C(O)=C/CC1[C@H](F)O[C@H]1F; activation energy 36.3 ± 0.9 kcal/mol   reaction energy -43.6 ± 0.8 kcal/mol
2. OC/C(O)=C/C[C@]1(F)C[C@@H](F)O1; activation energy 36.8 ± 0.8 kcal/mol   reaction energy -50.9 ± 0.8 kcal/mol
3. OC/C(O)=C\C[C@@H]1[C@@H](F)O[C@H]1F; activation energy 37.4 ± 0.9 kcal/mol   reaction energy -40.8 ± 0.8 kcal/mol
4. OC/C(O)=C\CC1[C@H](F)O[C@H]1F; activation energy 37.7 ± 0.9 kcal/mol   reaction energy -41.8 ± 0.8 kcal/mol
5. C=C[C@H](O)[C@H](O)/C(F)=C\[C@H](O)F; activation energy 94.0 ± 0.8 kcal/mol   reaction energy -40.1 ± 0.8 kcal/mol
Start: CC1(Cl)CCCC=N1
1. CC1=NC=CCC1.Cl; activation energy 36.0 ± 0.6 kcal/mol   reaction energy 15.4 ± 0.6 kcal/mol
2. C=C1CCCC=N1.Cl; activation energy 38.9 ± 0.6 kcal/mol   reaction energy 18.2 ± 0.6 kcal/mol
3. CC1=NC(Cl)CCC1; activation energy 44.5 ± 0.6 kcal/mol   reaction energy -1.6 ± 0.6 kcal/mol
4. CC1=CCCC=N1.Cl; activation energy 49.0 ± 0.6 kcal/mol   reaction energy 17.2 ± 0.6 kcal/mol
5. ClCC1CCCC=N1; activation energy 63.3 ± 0.6 kcal/mol   reaction energy 4.0 ± 0.6 kcal/mol
6. C.ClC1=NC=CCC1; activation energy 76.9 ± 0.6 kcal/mol   reaction energy 18.9 ± 0.6 kcal/mol
7. [C-]#[N+]C(C)(Cl)CCC; activation energy 89.8 ± 0.6 kcal/mol   reaction energy 20.9 ± 0.6 kcal/mol
Start: C#CC(N)C=O.C/N=C(/N)C=N
1. C=N[C@](N)(C=N)C(=C)[C@@H](N)C=O; activation energy 33.1 ± 0.8 kcal/mol   reaction energy -31.9 ± 0.8 kcal/mol
Start: CC(S)OCO.N=C=C1CC1=O
1. CC(OCO)[SH+]C(=N)C1=C([O-])C1; activation energy 8.0 ± 0.9 kcal/mol   reaction energy 5.1 ± 0.9 kcal/mol
2. CC(S)OCOC(=N)C1=C(O)C1; activation energy 22.9 ± 0.9 kcal/mol   reaction energy -17.1 ± 0.8 kcal/mol
Start: C[C@]1(O[C@@H](O)C=O)CCN1
1. CC1(O)CCN1.O=CC=O; activation energy 52.9 ± 0.7 kcal/mol   reaction energy 17.0 ± 0.7 kcal/mol
2. C=C.CC(=N)OC(O)C=O; activation energy 79.7 ± 2.1 kcal/mol   reaction energy 7.6 ± 0.7 kcal/mol
3. CC1(O/C(O)=C\O)CCN1; activation energy 83.1 ± 0.7 kcal/mol   reaction energy 7.5 ± 0.7 kcal/mol
Start: COC[C@]1(C)CC[C@@H](O)O1
1. COCC(C)(O)CCC=O; activation energy 46.2 ± 0.4 kcal/mol   reaction energy 7.2 ± 0.4 kcal/mol
2. C=O.CC1(C)CCC(O)O1; activation energy 90.9 ± 2.0 kcal/mol   reaction energy 8.5 ± 0.4 kcal/mol
Start: C=C1CC1(CC)OC
1. C=C(C)/C(=C/C)OC; activation energy 51.0 ± 2.0 kcal/mol   reaction energy -23.8 ± 0.3 kcal/mol
2. C=O.CCC1=C(C)C1; activation energy 57.0 ± 0.3 kcal/mol   reaction energy 19.1 ± 0.3 kcal/mol
3. C=C=CC(CC)OC; activation energy 66.3 ± 0.5 kcal/mol   reaction energy -6.8 ± 0.3 kcal/mol
4. C=C.COC1=C(C)C1; activation energy 70.7 ± 0.3 kcal/mol   reaction energy 37.3 ± 0.3 kcal/mol
5. C#CC(C)(CC)OC; activation energy 79.9 ± 2.0 kcal/mol   reaction energy -5.9 ± 0.3 kcal/mol
Start: NCB1N=C1OC#CO
1. NC/[B-](C#[O+])=N/C#CO; activation energy 58.8 ± 0.6 kcal/mol   reaction energy -33.4 ± 0.6 kcal/mol